[R]C(N)(O)CC(C)C (loss of water): computed barriers for 5 substituents R (gas phase, no zero-point energy; products apart; closed-shell steps only; lowest routes found; machine-learned potential, ±0.6 kcal/mol)

R = isopropyl: CC(C)CC(N)(O)C(C)C → CC(C)CC(=N)C(C)C.O

| R | barrier (kcal/mol) | reaction energy (kcal/mol) |
|---|---|---|
| isopropyl | 50.4 | 9.0 |
| vinyl | 50.8 | 7.8 |
| H | 54.0 | 12.6 |
| aminomethyl | 54.2 | 12.7 |
| carboxy | 58.6 | 12.6 |